Calculated reaction energies (gas phase, no zero-point energy; products apart; ±0.6 kcal/mol)

From C=C(O)N(SC)SC=O
→ CS/N=C(\O)COC=S: reaction energy -11.6 kcal/mol  ([3,3] sigmatropic shift)
→ C/C(O)=N\SC=O.C=S: reaction energy 0.9 kcal/mol
→ C/C(O)=N/SC=O.C=S: reaction energy 1.4 kcal/mol
→ CS/N=C(\C)O.O=C=S: reaction energy -38.6 kcal/mol
→ CSN(SC=O)C(C)=O: reaction energy -22.4 kcal/mol  ([1,3] hydrogen shift)